[R]CC=[OH+] (loss of hydrogen): calculated barriers for 7 substituents R (gas phase, no zero-point energy; products in contact; closed-shell steps only; lowest routes found)

R = chloromethyl: [OH+]=CCCCl → [H][H].[O+]#CCCCl

| R | barrier (eV) | reaction energy (eV) |
|---|---|---|
| difluoromethyl | 3.76 ± 0.02 | 1.14 ± 0.02 |
| H | 3.68 ± 0.01 | 0.91 ± 0.01 |
| chloromethyl | 3.75 ± 0.02 | 1.15 ± 0.02 |
| propynyl | 3.68 ± 0.01 | 1.02 ± 0.01 |
| fluoromethyl | 3.80 ± 0.02 | 1.13 ± 0.02 |
| isopropyl | 3.65 ± 0.01 | 0.76 ± 0.01 |
| chloro | 3.91 ± 0.01 | 1.37 ± 0.01 |